Computed reactions, easiest found (gas phase, electronic energies; reactants and products apart; ±3 kJ/mol)

reaction, barrier, reaction energy (kJ/mol)
CSCOC(C)=O.S -> CSCOC(C)(O)S | 163 | +25
CSCOC(C)=O.S -> CC(=O)S.CSCO | 177 | +33
CC(=O)OCCO.S -> CC(O)(S)OCCO | 165 | +39
CC(=O)OCCO.S -> CC(=O)S.OCCO | 183 | +42
BO.COC(=O)CC(F)F -> COC(CC(F)F)OBO | 66 | -143
BO.COC(=O)CC(F)F -> COC1(CC(F)F)O[BH2-][OH+]1 | 78 | +72
BO.COC(=O)CC(F)F -> COC(=O)C(BO)C(F)F.[H][H] | 184 | +8
BO.COC(=O)CC(F)F -> COC(=O)CCF.OBF | 227 | -197
BO.COC(=O)CC(F)F -> C.O=C(CC(F)F)OBO | 268 | -209
BO.COC(=O)CNC(C)=O -> COC(CNC(C)=O)OBO | 71 | -152
BO.COC(=O)CNC(C)=O -> C.CC(=O)NCC(=O)OBO | 252 | -208